Lowest calculated barriers found (gas phase, electronic energies; reactants and products apart; closed-shell steps only)

C#[N+][O-].CP(C)/C=C/O
* CP(C)/C=C/O/C=N\O, activation energy 29.7 ± 0.6 kcal/mol   ΔE = -23.5 ± 0.6 kcal/mol
* C#N.CP(C)[C@H]1O[C@@H]1O, activation energy 54.4 ± 2.1 kcal/mol   ΔE = -36.1 ± 0.6 kcal/mol


CC1=COC(C)C1
* C=CC/C(C)=C\O, activation energy 63.4 ± 0.3 kcal/mol   ΔE = 13.7 ± 0.3 kcal/mol
* C[C@H]1C[C@H](C)[C]O1, activation energy 64.7 ± 0.3 kcal/mol   ΔE = 40.3 ± 0.3 kcal/mol
* CC/C=C(/C)C=O, activation energy 67.0 ± 0.3 kcal/mol   ΔE = 1.3 ± 0.3 kcal/mol
* C=CCC(C)C=O, activation energy 71.5 ± 0.3 kcal/mol   ΔE = 6.3 ± 0.3 kcal/mol
* CC1=C[OH+]C(C)[CH-]1, activation energy 82.2 ± 0.3 kcal/mol   ΔE = 74.4 ± 0.3 kcal/mol


C#N.O=C(O)/C=C/O
* N=CC(C=O)C(=O)O, activation energy 24.7 ± 0.6 kcal/mol   ΔE = -8.5 ± 0.6 kcal/mol
* OC1=CC(O)N=CO1, activation energy 34.3 ± 0.6 kcal/mol   ΔE = 3.1 ± 0.6 kcal/mol
* N#CC(O)C=C(O)O, activation energy 38.3 ± 0.6 kcal/mol   ΔE = 3.3 ± 0.6 kcal/mol
* C=NC(C=O)C(=O)O, activation energy 46.2 ± 0.6 kcal/mol   ΔE = 0.6 ± 0.6 kcal/mol
* N=COC(O)=C=CO, activation energy 62.1 ± 0.6 kcal/mol   ΔE = 39.9 ± 0.6 kcal/mol